Isomers by computed energy, kJ/mol (gas phase, no zero-point energy; best shapes found; ±2 kJ/mol)

O[C@@H]1PN2BN[C@@H]1C2  0
O[C@H]1[C@H]2CNP1BN2  11
O=CP1BNCCN1  13
O=CC1CNPBN1  35
BNC1CNP=C1O  73